Computed activation energies (gas phase, no zero-point energy; relative to separate molecules; closed-shell steps only; from a machine-learned potential)

Start: C=C=C(CC)CF

| product | barrier (kJ/mol) | kind |
|---|---|---|
| C=C.CC#CCF | 244 ± 2 | loss of ethylene |
| C=CC1(CF)CC1 | 250 ± 9 |  |
| C=C(F)C(=C)CC | 264 ± 2 | [1,3] shift of a group |
| C#CC(=C)CC.F | 282 ± 2 | loss of hydrogen fluoride |
| FCC1=CCCC1 | 436 ± 2 |  |


Start: CC1CP1C(=O)F

| product | barrier (kJ/mol) | kind |
|---|---|---|
| C=CC.O=C=PF | 151 ± 2 | loss of propene |
| C=CC/P=C(\O)F | 174 ± 2 |  |
| CC1COC(F)=P1 | 204 ± 2 | [1,3] shift of a group |
| C=C(C)/P=C(\O)F | 250 ± 2 |  |
| CC(CF)P=C=O | 251 ± 2 |  |


Start: CC#CC(N)(Cl)SC

| product | barrier (kJ/mol) | kind |
|---|---|---|
| CC#CC(=N)SC.Cl | 78 ± 2 | loss of hydrogen chloride |
| CC#CC(C)(N)SCl | 180 ± 3 |  |
| C=S.CC=C=C(N)Cl | 207 ± 2 |  |


Start: CC1=NC(C)(C)CC=C1

| product | barrier (kJ/mol) | kind |
|---|---|---|
| C=C/C=C(/C)N=C(C)C | 189 ± 3 | ring opening |
| CC1=CC=CC(C)(C)N1 | 208 ± 3 | [1,5] hydrogen shift |
| CC1=CC(C)CC(C)=N1 | 255 ± 3 | [1,5] shift of a group |
| C=C1C=CCC(C)(C)N1 | 273 ± 3 | [1,3] hydrogen shift |
| C=CC/C(C)=N\C(=C)C | 337 ± 3 |  |


Start: C[C@]1(N)NCCO[C@@H]1S

| product | barrier (kJ/mol) | kind |
|---|---|---|
| CC(N)(C=S)NCCO | 171 ± 3 |  |
| CC(=N)C(S)OCCN | 249 ± 3 |  |
| CC1([NH3+])NCCO[C-]1S | 289 ± 3 | [1,3] hydrogen shift |
| CC(=N)NCCOCS | 299 ± 3 |  |
| CC(N)NCCOC=S | 309 ± 3 |  |
| C=CN[C@](C)(N)[C@H](O)S | 352 ± 3 |  |


Start: C=C/C=C\Cl.C=NC#CC=O

| product | barrier (kJ/mol) | kind |
|---|---|---|
| C=C[C@H]1CN=C=C(C=O)[C@H]1Cl | 87 ± 3 | [4+2] cycloaddition |
| C=C[C@H]1C(C=O)=C=NC[C@H]1Cl | 88 ± 3 | [4+2] cycloaddition |
| O=CC1=C=NCC(/C=C\Cl)C1 | 90 ± 3 | [4+2] cycloaddition |
| C=NC1=C(C=O)CC=CC1Cl | 107 ± 3 | [4+2] cycloaddition |
| C=NC#C[C@H]1CC=C[C@H](Cl)O1 | 133 ± 3 | [4+2] cycloaddition |
| C=C[C@H]1C(C=O)=C(N=C)[C@H]1Cl | 148 ± 9 | [2+2] cycloaddition |


Start: C=C(C)C(=C)NC

| product | barrier (kJ/mol) | kind |
|---|---|---|
| CNC1=C(C)CC1 | 188 ± 2 | ring closure (ring of 4) |
| C=C(C)/C(C)=N\C | 264 ± 2 | [1,3] hydrogen shift |
| C/N=C1\CC1(C)C | 279 ± 9 |  |
| C=C1CC1(C)NC | 288 ± 2 |  |


Start: C/C(O)=C/NO.NOCCF

| product | barrier (kJ/mol) | kind |
|---|---|---|
| CC(O)(CNO)NOCCF | 189 ± 3 | addition |


Start: O/C(Cl)=N/C1(O)CC1

| product | barrier (kJ/mol) | kind |
|---|---|---|
| Cl.O=C=NC1(O)CC1 | 107 ± 2 | loss of hydrogen chloride |
| CCC(=O)/N=C(/O)Cl | 282 ± 2 |  |


Start: C=C(C)C(=C)C(=C)C(=S)CO

| product | barrier (kJ/mol) | kind |
|---|---|---|
| C=C(C)C1(C)OCC(=S)C1=C | 223 ± 3 |  |
| C=C(C)C(=C)C(=C)C=S.C=O | 396 ± 3 | loss of formaldehyde |


Start: C#CC(=O)OC.C#CC1=CON1

| product | barrier (kJ/mol) | kind |
|---|---|---|
| COC(=O)C1=CC2ONC2=C=C1 | 109 ± 4 | [4+2] cycloaddition |
| C#C[C@]1(OC)OC=C=C2NO[C@@H]21 | 200 ± 4 | [4+2] cycloaddition |


Start: CCC1(CC)CO1

| product | barrier (kJ/mol) | kind |
|---|---|---|
| CCC(C=O)CC | 246 ± 8 |  |
| C/C=C(/CC)CO | 256 ± 1 |  |
| CCC1(CO)CC1 | 291 ± 1 |  |
| CCC1(C)COC1 | 383 ± 1 |  |
| C=C(CC)COC | 416 ± 8 |  |